Lowest calculated barriers found (gas phase, no zero-point energy; reactants and products apart; closed-shell steps only; from a machine-learned potential)

Reactant: COC(=O)CC1CCC1
Product: C=C.C=CCC(=O)OC
Reaction energy: 23.4 ± 0.4 kcal/mol
Barrier: 68.0 ± 2.0 kcal/mol

Reactant: COC(=O)CC1CCC1
Product: CO.O=C=CC1CCC1
Reaction energy: 41.6 ± 0.4 kcal/mol
Barrier: 77.2 ± 0.4 kcal/mol

Reactant: COC(=O)CC1CCC1
Product: CO/C(O)=C/C1CCC1
Reaction energy: 25.3 ± 0.4 kcal/mol
Barrier: 78.5 ± 0.4 kcal/mol

Reactant: COC(=O)CC1CCC1
Product: C=CCCCC(=O)OC
Reaction energy: -3.7 ± 0.4 kcal/mol
Barrier: 78.7 ± 0.4 kcal/mol

Reactant: COC(=O)CC1CCC1
Product: C=C(CC)CC(=O)OC
Reaction energy: -5.1 ± 0.4 kcal/mol
Barrier: 80.7 ± 2.0 kcal/mol

Reactant: COC(=O)CC1CCC1
Product: CCC/C=C/C(=O)OC
Reaction energy: -6.4 ± 0.4 kcal/mol
Barrier: 85.8 ± 0.4 kcal/mol

Reactant: COC(=O)CC1CCC1
Product: COCC1CCC1.[C-]#[O+]
Reaction energy: 27.0 ± 0.4 kcal/mol
Barrier: 105.4 ± 0.4 kcal/mol

Reactant: CO/C=C\CC1CO1
Product: CO/C=C\C=C\CO
Reaction energy: -14.8 ± 0.3 kcal/mol
Barrier: 59.1 ± 0.3 kcal/mol

Reactant: CO/C=C\CC1CO1
Product: CO/C=C\C=C/CO
Reaction energy: -13.4 ± 0.3 kcal/mol
Barrier: 60.8 ± 0.4 kcal/mol

Reactant: CO/C=C\CC1CO1
Product: C=CC(CC=O)OC
Reaction energy: -20.0 ± 0.3 kcal/mol
Barrier: 61.7 ± 0.4 kcal/mol

Reactant: CO/C=C\CC1CO1
Product: CO/C=C\CCC=O
Reaction energy: -22.2 ± 0.3 kcal/mol
Barrier: 63.7 ± 2.0 kcal/mol

Reactant: CO/C=C\CC1CO1
Product: C=C(/C=C\OC)CO
Reaction energy: -15.2 ± 0.3 kcal/mol
Barrier: 71.0 ± 0.3 kcal/mol

Reactant: CN(C)C.O=CCC(F)(F)F
Product: COC(CC(F)(F)F)N(C)C
Reaction energy: -9.6 ± 0.8 kcal/mol
Barrier: 59.1 ± 0.8 kcal/mol

Reactant: CN(C)C.O=CCC(F)(F)F
Product: CN(C)CC(O)CC(F)(F)F
Reaction energy: -19.6 ± 0.8 kcal/mol
Barrier: 78.5 ± 0.8 kcal/mol

Reactant: C=C[C@@H](N)/N=C/[C@H](C)O
Product: C[C@H](O)[C@H]1CCC(N)=N1
Reaction energy: -33.0 ± 0.6 kcal/mol
Barrier: 75.8 ± 2.1 kcal/mol

Reactant: C=C[C@@H](N)/N=C/[C@H](C)O
Product: C=CC(N)N/C=C(\C)O
Reaction energy: 8.3 ± 0.6 kcal/mol
Barrier: 76.4 ± 0.7 kcal/mol

Reactant: C=C[C@@H](N)/N=C/[C@H](C)O
Product: C[C@H](O)/C=N/[C@@H]1N[C@H]1C
Reaction energy: 7.6 ± 0.6 kcal/mol
Barrier: 80.8 ± 0.6 kcal/mol

Reactant: C=C[C@@H](N)/N=C/[C@H](C)O
Product: C=CC(N)N=C=CC.O
Reaction energy: 22.6 ± 0.6 kcal/mol
Barrier: 83.5 ± 0.6 kcal/mol